Computed reactions, easiest found (gas phase, no zero-point energy; reactants and products apart; closed-shell steps only)

BOC(=C)C/C=C(\C)O
* BO[C@]1(C)C[C@H]1C(=C)O, Ea = 49.5 ± 0.7 kcal/mol, ΔE = 7.1 ± 0.6 kcal/mol
* BO[C@]1(C)C[C@H]1C(C)=O, Ea = 56.0 ± 0.6 kcal/mol, ΔE = -6.8 ± 0.6 kcal/mol
* BOC(=C)CCC(C)=O, Ea = 56.4 ± 0.6 kcal/mol, ΔE = -11.7 ± 0.6 kcal/mol  ([1,3] hydrogen shift)
* BO[C@@H]1C[C@@H](C(=C)O)C1, Ea = 64.1 ± 2.1 kcal/mol, ΔE = 4.8 ± 0.6 kcal/mol
* BO.C=C=C/C=C(\C)O, Ea = 79.9 ± 0.6 kcal/mol, ΔE = 23.7 ± 0.6 kcal/mol
* BO[C@]12C[C@H]1[C@](C)(O)C2, Ea = 83.5 ± 0.7 kcal/mol, ΔE = 15.9 ± 0.6 kcal/mol
* BOC(=C)CC=C=C.O, Ea = 84.1 ± 0.6 kcal/mol, ΔE = 30.2 ± 0.6 kcal/mol  (loss of water)

* * *

CC(=C=C=N)OCN
* C=N.CC(=O)C=C=N, Ea = 29.0 ± 0.6 kcal/mol, ΔE = -1.6 ± 0.6 kcal/mol
* CC(=O)C(=C=N)CN, Ea = 39.0 ± 0.6 kcal/mol, ΔE = -26.1 ± 0.6 kcal/mol  ([1,3] shift of a group)
* CC(=O)C#CNCN, Ea = 43.2 ± 0.6 kcal/mol, ΔE = -6.4 ± 0.6 kcal/mol  ([1,5] shift of a group)
* CC#CC=N.NC=O, Ea = 48.7 ± 0.6 kcal/mol, ΔE = -5.4 ± 0.6 kcal/mol
* C=N.CC(O)=C=C=N, Ea = 50.2 ± 0.6 kcal/mol, ΔE = 20.4 ± 0.6 kcal/mol
* CC#CC#N.NCO, Ea = 51.4 ± 0.6 kcal/mol, ΔE = 0.7 ± 0.6 kcal/mol

* * *

C=NC1(C)C(=O)NCN1C
* C=NC1(C)C(O)=NCN1C, Ea = 56.5 ± 0.7 kcal/mol, ΔE = 12.2 ± 0.7 kcal/mol  ([1,3] hydrogen shift)
* C=NC1(C)C([O-])=NC[NH+]1C, Ea = 60.6 ± 0.7 kcal/mol, ΔE = 26.8 ± 0.7 kcal/mol  (hydrogen shift)
* C=NCNC(=O)/C(C)=N/C, Ea = 65.6 ± 0.7 kcal/mol, ΔE = 4.5 ± 0.7 kcal/mol
* C=NC.CC1=NCNC1=O, Ea = 80.6 ± 0.7 kcal/mol, ΔE = 8.1 ± 0.7 kcal/mol

* * *

C=C=C/N=C\C(C)C(C)=N
* C=C/C=N\C=C(/C)C(C)=N, Ea = 27.8 ± 0.7 kcal/mol, ΔE = -21.5 ± 0.7 kcal/mol  ([1,5] hydrogen shift)
* C=C1C=N[C@H]2[C@H](C)[C@@]2(C)N1, Ea = 44.5 ± 0.8 kcal/mol, ΔE = -23.3 ± 0.7 kcal/mol
* C=C=C/N=C\CC.CC#N, Ea = 96.6 ± 0.7 kcal/mol, ΔE = 5.8 ± 0.7 kcal/mol

* * *

CCC(=S)/C=C(\F)CC
* CC/C(S)=C/C1(F)CC1, Ea = 55.6 ± 0.6 kcal/mol, ΔE = 16.3 ± 0.6 kcal/mol
* CC=C=CC(=S)CC.F, Ea = 76.8 ± 0.6 kcal/mol, ΔE = 24.5 ± 0.6 kcal/mol  (loss of hydrogen fluoride)
* CCC1(F)CCC(=S)C1, Ea = 87.7 ± 0.6 kcal/mol, ΔE = -16.2 ± 0.6 kcal/mol

* * *

C/C(N)=C(/C)Cl.C=CCC1CS1
* CC(=N)[C@](C)(Cl)[C@@H](C)C[C@H]1CS1, Ea = 27.6 ± 0.8 kcal/mol, ΔE = -27.7 ± 0.8 kcal/mol  (addition)
* CC(=N)[C@](C)(Cl)CCC[C@H]1CS1, Ea = 28.6 ± 0.8 kcal/mol, ΔE = -28.2 ± 0.8 kcal/mol  (addition)
* CC(=N)[C@](C)(Cl)CCC[C@@H]1CS1, Ea = 29.5 ± 0.8 kcal/mol, ΔE = -29.0 ± 0.8 kcal/mol  (addition)
* C=C(N)[C@](C)(Cl)CCC[C@H]1CS1, Ea = 33.5 ± 0.8 kcal/mol, ΔE = -26.1 ± 0.8 kcal/mol  (addition)
* C=C(Cl)[C@](C)(N)[C@@H](C)C[C@H]1CS1, Ea = 41.0 ± 0.8 kcal/mol, ΔE = -18.4 ± 0.8 kcal/mol  (addition)
* C=C(Cl)[C@](C)(N)[C@H](C)C[C@@H]1CS1, Ea = 49.9 ± 2.2 kcal/mol, ΔE = -19.1 ± 0.8 kcal/mol  (addition)
* C=CCC1CS1.CC(=N)C(C)Cl, Ea = 70.7 ± 0.8 kcal/mol, ΔE = -3.2 ± 0.8 kcal/mol  (hydrogen shift, carried by another molecule)
* C[C@]1(N)[C@H]2CSC[C@H](C2)[C@]1(C)Cl, Ea = 73.9 ± 2.2 kcal/mol, ΔE = -49.7 ± 0.9 kcal/mol

* * *

C#CC#C/C=C(/C)N
* C#CC=C=CC(C)=N, Ea = 47.7 ± 0.6 kcal/mol, ΔE = 7.1 ± 0.6 kcal/mol  ([1,5] hydrogen shift)
* C=C=C=C=CC(C)=N, Ea = 65.5 ± 0.6 kcal/mol, ΔE = 8.8 ± 0.6 kcal/mol  ([1,7] hydrogen shift)

* * *

C[C@]12CC[C@H](CO1)NC2=O
* C=C1CCC(CO)NC1=O, Ea = 72.0 ± 0.7 kcal/mol, ΔE = 7.4 ± 0.7 kcal/mol
* C[C@H]1CC[C@H](C=O)NC1=O, Ea = 78.4 ± 2.1 kcal/mol, ΔE = -1.2 ± 0.7 kcal/mol
* CC1(C(=N)O)CCC=CO1, Ea = 80.4 ± 0.8 kcal/mol, ΔE = 15.6 ± 0.7 kcal/mol
* CC1(C(=N)O)CC=CCO1, Ea = 81.6 ± 0.7 kcal/mol, ΔE = 24.7 ± 0.7 kcal/mol
* CC1(C(N)=O)CC=CCO1, Ea = 86.9 ± 0.7 kcal/mol, ΔE = 7.2 ± 0.7 kcal/mol
* CC1(C(N)=O)CCC=CO1, Ea = 87.0 ± 0.7 kcal/mol, ΔE = 2.2 ± 0.7 kcal/mol
* C[C@]12CC[C@H](CO1)N2C=O, Ea = 98.6 ± 2.1 kcal/mol, ΔE = 12.6 ± 0.7 kcal/mol
* CCC1(C)OCC=NC1=O, Ea = 106.1 ± 0.7 kcal/mol, ΔE = 24.2 ± 0.7 kcal/mol
* COC1(C)CCC=NC1=O, Ea = 107.6 ± 0.7 kcal/mol, ΔE = 23.8 ± 0.7 kcal/mol

* * *

CN/N=C(/C)OC
* C/C([O-])=N/[NH+](C)C, Ea = 48.2 ± 2.1 kcal/mol, ΔE = -12.0 ± 0.5 kcal/mol  ([1,4] shift of a group)

* * *

BN/C(C)=N/N.CC(N)O[SiH3]
* C.CC(N)[O+]([SiH3])[BH2-]N=C=NN, Ea = 99.2 ± 0.8 kcal/mol, ΔE = 22.0 ± 0.8 kcal/mol

* * *

C/C(O)=C(\O)F.CN(O)P(C)O
* CC(=O)C(O)F.CN(O)P(C)O, Ea = 34.5 ± 0.9 kcal/mol, ΔE = -17.5 ± 0.8 kcal/mol
* C[C@H](O)[C@@](O)(F)ON(C)P(C)O, Ea = 44.3 ± 0.8 kcal/mol, ΔE = -36.1 ± 0.8 kcal/mol  (addition)

* * *

C/C=C(\NC)[C@]1(C)C(=S)[C@@H]1Cl
* CC1=C(S)C1Cl.CC=C=NC, Ea = 49.0 ± 0.8 kcal/mol, ΔE = 33.5 ± 0.8 kcal/mol
* C/C=C(\NC)C(C)C1=C(Cl)S1, Ea = 55.1 ± 0.8 kcal/mol, ΔE = 14.5 ± 0.8 kcal/mol